Calculated reaction energies (gas phase, no zero-point energy; products apart; from a machine-learned potential, ±0.6 kcal/mol)

reaction, reaction energy (kcal/mol)
CC1(C)C[SiH2]C1=N -> CC1(C)[C]N[SiH2]C1 | 4
CC1(C)C[SiH2]C1=N -> C=C(C)C[SiH2]C=N | 3
CC1(C)C[SiH2]C1=N -> CC(C)C[SiH2]C#N | -27
CC1(C)C[SiH2]C1=N -> CC1(C)C[SiH]=C1N | 20
CC1(C)C[SiH2]C1=N -> CC(C)(C#N)C[SiH3] | -15
CN(CCS)C(O)=S -> CN(CCS)C(=O)S | 0
CN(CCS)C(O)=S -> CN1CCSC1(O)S | 12
CN(CCS)C(O)=S -> CNCCS.O=C=S | 4
CN(CCS)C(O)=S -> C[NH+]1CCSC1(O)[S-] | 23
CN(CCS)C(O)=S -> C/N=C(\O)S.C=CS | 38
CN(CCS)C(O)=S -> C/N=C(\O)SCCS | 13
CN(CCS)C(O)=S -> C=S.CN(C)C(O)=S | 28
CC(CO)N=C=CN -> C=CCO.N#CCN | -4
CC(CO)N=C=CN -> C/C=N/C=C\N.C=O | 1
CC(CO)N=C=CN -> C/C=C\O.N#CCN | -10
CC(CO)N=C=CN -> CC1COC(CN)=N1 | -35
CC(CO)N=C=CN -> C=C(C)N=C=CN.O | 10
CC(CO)N=C=CN -> C=O.CCN=C=CN | 22
C=NC1NCN(OC)CO1 -> C=N/C=N/CN(CO)OC | 8
C=NC1NCN(OC)CO1 -> C=N/C=N\CN(CO)OC | 8
C=NC1NCN(OC)CO1 -> C=NC1NC=NCO1.CO | -28
C=NC1NCN(OC)CO1 -> C=NC=N.C=NC=O.CO | -1
C=NC1NCN(OC)CO1 -> C=NC1NCN=CO1.CO | -27